[1,2] shift of a group: 6 computed examples (gas phase, no zero-point energy; closed-shell steps only; machine-learned potential, ±0.6 kcal/mol)

reaction energy in kcal/mol
C=CC(=O)C[N+](=O)[O-] → C=CC(=O)CON=O: +1.1
CC(C)(C)/C=C/C(=O)C[N+](=O)[O-] → CC(C)(C)/C=C/C(=O)CON=O: +1.4
FC(Cl)(Cl)C#COCCl → F/C(Cl)=C(\Cl)[C]OCCl: +13.4
C=C1CC(=O)P(CO)C1 → C=C1CC(=O)P(=C)(O)C1: +5.5
N#CC(O)(C[N+](=O)[O-])c1ccccc1 → N#CC(O)(CON=O)c1ccccc1: +0.7
N#CC(O)(Br)C[N+](=O)[O-] → N#CC(O)(Br)CON=O: +1.3